Reactions found by calculation (gas phase, no zero-point energy; products apart; ±0.6 kcal/mol)

reactant: CC/C(=N/C(NC)=[S:2])[NH2:1]
product: CCC(/N=C(/NC)[SH:2])=[NH:1]
bonds: broken N1-H3; formed S2-H3
barrier: 38 kcal/mol
reaction energy: 19 kcal/mol

reactant: CC/C(N)=[N:1]/C(=S)[NH:2]C
product: CC/C(N)=[NH+:1]/C([S-])=[N:2]/C
bonds: broken N2-H3; formed N1-H3
barrier: 39 kcal/mol
reaction energy: 13 kcal/mol

reactant: CNC(/N=[C:2](\N)C[CH3:1])=[S:3]
product: CN/C(=N/[C:2]1(N)C[CH2:1]1)[SH:3]
bonds: broken C1-H4; formed C1-C2, S3-H4
barrier: 59 kcal/mol
reaction energy: 40 kcal/mol

reactant: CNC(=S)/[N:2]=C(\N)[CH2:1]C
product: CNC(=S)[NH:2]/C(N)=[CH:1]\C
bonds: broken C1-H3; formed N2-H3
barrier: 65 kcal/mol
reaction energy: 12 kcal/mol

reactant: CNC(=S)/N=[C:2](/[CH2:1]C)[NH2:3]
product: CNC(=S)N=[C:2]=[NH:3].C[CH3:1]
bonds: broken C1-C2, N3-H4; formed C1-H4
barrier: 99 kcal/mol
reaction energy: 31 kcal/mol